Isomers by computed energy, kcal/mol (gas phase, electronic energies; best shapes found; machine-learned potential, ±0.6 kcal/mol)

| isomer | energy |
|---|---|
| C#C/P=N\C(C)N | 0 |
| C#C/P=N/C(C)N | 2 |
| C#CPN1NC1C | 34 |

---

| isomer | energy |
|---|---|
| C[C@@H]1C[C@@H](Cl)O[C@@H](N)C1 | 0 |
| CC(CCN)CC(=O)Cl | 1 |
| CC(C)CC(Cl)OC=N | 12 |
| C[C@H](/C=C/Cl)C[C@H](N)O | 19 |

---

| isomer | energy |
|---|---|
| CN(C)[C@@H]1S[C@H]1CN | 0 |
| CN(C)C(S)/C=C/N | 3 |
| CN(C)C(S)CC=N | 4 |
| C[NH+](C)C([S-])/C=C/N | 18 |

---

| isomer | energy |
|---|---|
| C=C(C(=N)NSC)N(C)S | 0 |
| CSN1CC(N(C)S)C1=N | 6 |
| CS/N=C([NH-])/C(C)=[N+](/C)S | 24 |